Isomers by computed energy, eV (gas phase, no zero-point energy; best shapes found; machine-learned potential, ±0.03 eV)

| isomer | energy |
|---|---|
| CN(N)C/C(S)=C\O | 0.00 |
| CN(N)CC(=S)CO | 0.09 |
| CN(N)/C=C(\S)CO | 0.24 |

---

| isomer | energy |
|---|---|
| CC1=C(Br)C(N(C)C)=NC1C | 0.00 |
| C=C1C(Br)=C(N(C)C)NC1C | 0.56 |
| C=C1[C@H](C)N[C@]2(C)N(C)[C@]12Br | 1.14 |
| CC1C/C1=C(\Br)C(=N)N(C)C | 1.56 |
| C=C=C(Br)/C(=N\CC)N(C)C | 1.82 |
| C#C/C(Br)=C(\NCC)N(C)C | 2.10 |

---

| isomer | energy |
|---|---|
| C=CCC(C)(CC)C(N)=O | 0.00 |
| CC[C@@]1(C(N)=O)C[C@@H](C)C1 | 0.06 |
| CC[C@@]1(C(=N)O)C[C@@H](C)C1 | 0.53 |

---

| isomer | energy |
|---|---|
| CCC(C)(N/N=C/Br)C(N)=O | 0.00 |
| CC[C@]1(C)N=N[C@@H](Br)[C@@]1(N)O | 0.31 |
| CC[C@H](C)/N=N\[C@@H](Br)C(=N)O | 0.88 |
| C=C(CC)[C@](N)(O)[C@H](Br)N=N | 1.20 |

---

| isomer | energy |
|---|---|
| O=CC1=C(CS)CNC1O | 0.00 |
| O=CNCC(C=S)/C=C\O | 0.12 |
| O=C[C@@H]1/C(=C\S)CN[C@@H]1O | 0.19 |
| O/C=C1/[C@@H](O)NC[C@H]1C=S | 0.38 |
| O=C[C@]12[C@@H](O)NC[C@H]1[C@@H]2S | 0.41 |
| O/C=C1/[C@@H]2NC[C@H]1[C@H](S)O2 | 0.57 |
| NCC(C=S)/C(C=O)=C\O | 0.61 |

---

| isomer | energy |
|---|---|
| C/C=C(/N)CCCO | 0.00 |
| COCCCC(C)=N | 0.28 |
| C=C(N)CCCOC | 0.45 |
| [CH-]=C([NH3+])CCCOC | 3.49 |